Loss of carbon monoxide: 4 computed examples (gas phase, electronic energies; products apart; closed-shell steps only; from a machine-learned potential, ±0.6 kcal/mol)

(reaction energy; kcal/mol)
C=C(CC)[SiH2]C=O → C=C([SiH3])CC.[C-]#[O+]: -2.9
CC[C@](C)(C=O)[C@H](C)Cl → CC[C@@H](C)[C@H](C)Cl.[C-]#[O+]: 0.0
NCC(Br)(CS)C(=O)F → NCC(F)(Br)CS.[C-]#[O+]: 12.8
C[C@H]1C[C@@]1(C)C(=O)F → C[C@H]1C[C@@]1(C)F.[C-]#[O+]: 21.6